Calculated reactions (gas phase, electronic energies; relative to separate molecules; closed-shell steps only)

CC(F)N1C=N1.N=C=C(N)O
1. C[C@@H](F)N1N[C@H]1C(=N)C(N)=O; barrier 0.7 ± 0.8 kcal/mol  (addition)
2. C[C@@H](F)N1N[C@@H]1C(=N)C(=N)O; barrier 15.3 ± 0.8 kcal/mol  (addition)

C=C(N)CCCl.SC1=CPCS1
1. C[C@@](N)(CCCl)[C@H]1PCSC1=S; barrier 12.4 ± 0.8 kcal/mol  (addition)

CCOC(C)([SiH3])CC
1. CCO[SiH2]C(C)CC; barrier 50.0 ± 0.6 kcal/mol
2. C=C([SiH3])CC.CCO; barrier 61.7 ± 0.6 kcal/mol  (loss of ethanol)
3. C=C.CCC(C)(O)[SiH3]; barrier 69.6 ± 0.6 kcal/mol  (loss of ethylene)
4. CCCCC(C)(O)[SiH3]; barrier 107.0 ± 2.1 kcal/mol

O=C=C1C[C@@H](S)[C@@H]1CCO
1. O=C1OCC[C@H]2[C@H](S)C[C@@H]12; barrier 42.3 ± 0.7 kcal/mol
2. C=C(C=O)C(C=S)CCO; barrier 55.5 ± 0.7 kcal/mol
3. O=C=CCC(S)/C=C\CO; barrier 65.2 ± 2.1 kcal/mol
4. O=C=C(CC=S)CCCO; barrier 66.3 ± 0.7 kcal/mol
5. CC(=C=O)C(C=S)CCO; barrier 68.7 ± 0.7 kcal/mol
6. O=C=C1CC=C1CCO.S; barrier 77.5 ± 0.7 kcal/mol  (loss of hydrogen sulfide)

C/C(F)=C1/NS1.FC12C=C1C2
1. C/C(F)=C1\SN1C1C=C(F)C1; barrier 8.9 ± 0.8 kcal/mol
2. C[C@@](F)(C1=NS1)[C@@H]1C=C(F)C1; barrier 12.0 ± 0.8 kcal/mol
3. C[C@@](F)([C@H]1NS1)[C@@H]1C2=C[C@@]21F; barrier 27.6 ± 0.8 kcal/mol  (addition)

N/N=C\C(N)=O
1. N=C(O)/C=N\N; barrier 45.5 ± 0.4 kcal/mol  ([1,3] hydrogen shift)
2. NN=C=C(N)O; barrier 68.1 ± 0.4 kcal/mol  ([1,3] hydrogen shift)
3. N=NCC(N)=O; barrier 68.5 ± 0.5 kcal/mol
4. C#N.NC(N)=O; barrier 68.8 ± 0.4 kcal/mol  (loss of hydrogen cyanide)

CP[C@@]1(N)SS[C@@]1(C)O
1. CPC1(N)S(=S)C1(C)O; barrier 16.8 ± 0.6 kcal/mol  ([1,2] shift of a group)
2. CPC(=[NH2+])C(C)(O)S[S-]; barrier 25.4 ± 0.6 kcal/mol  (ring opening)
3. CPC(N)(SS)C(C)=O; barrier 33.2 ± 0.6 kcal/mol

COC1=C(C(=O)PF)[SiH2]NN1
1. COC1=C(/C(O)=P\F)[SiH2]NN1; barrier 46.5 ± 0.8 kcal/mol  ([1,3] hydrogen shift)
2. CO/C(PF)=C1/[SiH2]NNC1=O; barrier 53.6 ± 0.8 kcal/mol  ([1,5] shift of a group)
3. COC1=[NH+][N-][SiH2]C1C(=O)PF; barrier 60.2 ± 0.8 kcal/mol  (hydrogen shift)
4. C[OH+]C1=NN[SiH2]/C1=C(\[O-])PF; barrier 61.3 ± 0.8 kcal/mol  ([1,3] hydrogen shift)
5. COC1=[NH+]N[SiH2]C1/C([O-])=P\F; barrier 62.1 ± 0.8 kcal/mol  ([1,3] hydrogen shift)
6. COC1=NN[SiH2]C1=C=O.FP; barrier 65.7 ± 0.8 kcal/mol
7. COC(=N)/C(=C1\OP1)[SiH](N)F; barrier 70.6 ± 0.8 kcal/mol
8. COC(=N)/C(=[SiH]\N)C(=O)PF; barrier 75.2 ± 0.8 kcal/mol

COCCC1CS1
1. COCC/C=C/S; barrier 58.2 ± 2.1 kcal/mol
2. COCC/C=C\S; barrier 59.7 ± 2.1 kcal/mol
3. C=C(S)CCOC; barrier 60.5 ± 2.1 kcal/mol
4. COC/C=C/CS; barrier 60.6 ± 0.5 kcal/mol

C=C(C)C(OC)C(C)(C)O
1. C=O.CC(C)=CC(C)(C)O; barrier 48.6 ± 0.4 kcal/mol  (loss of formaldehyde)
2. C.C=C(C)C(OC)C(C)=O; barrier 89.8 ± 0.4 kcal/mol  (loss of methane)
3. C=C(C)COC.CC(C)=O; barrier 90.3 ± 0.4 kcal/mol  (loss of acetone)
4. CC(C)(O)C1OCC1(C)C; barrier 96.1 ± 0.4 kcal/mol
5. CO[C@@H]1C(C)(C)C[C@]1(C)O; barrier 107.4 ± 0.4 kcal/mol

C[SiH2]OC(C)=S
1. C[SiH2]SC(C)=O; barrier 16.7 ± 0.4 kcal/mol  ([1,3] shift of a group)
2. C/C=[S+]/[SiH](C)[O-]; barrier 59.7 ± 0.4 kcal/mol
3. C[C@@H]1O[Si@H](C)S1; barrier 61.9 ± 0.5 kcal/mol
4. C=C(S)O[SiH2]C; barrier 62.5 ± 0.4 kcal/mol  ([1,3] hydrogen shift)
5. C=C=S.C[SiH2]O; barrier 76.8 ± 0.4 kcal/mol

C=C=C(S)O/C=C/N
1. C=C=C=S.NCC=O; barrier 38.2 ± 0.6 kcal/mol